Substituent effects on [R]C=CN(C)C with bromide (substitution at carbon), computed (gas phase, no zero-point energy; relative to the pair in contact; products in contact; lowest routes found; machine-learned potential, ±0.8 kcal/mol)

R = ethyl: CC/C=C/N(C)C.[Br-] → CBr.CC/C=C/[N-]C

| R | barrier (kcal/mol) | reaction energy (kcal/mol) |
|---|---|---|
| 4-chlorophenyl | 42.7 | 35.5 |
| methylsulfonyl | 43.8 | 36.0 |
| 2-thienyl | 46.9 | 40.6 |
| mercapto | 49.3 | 44.6 |
| cyclobutyl | 50.0 | 46.9 |
| 4-fluorophenyl | 50.6 | 42.0 |
| hydroxy | 51.5 | 49.0 |
| ethyl | 53.7 | 50.2 |
| carboxymethyl | 53.8 | 50.8 |